Addition, calculated (electronic energies, gas phase; relative to separate molecules; closed-shell steps only; from a machine-learned potential)

reaction energy, barrier in kcal/mol
CC(=O)/C=C\C#N.O=CO>>CC(=O)/C=C\C(=N)OC=O  2 ± 1  27 ± 1
F.N#C/C=C\C(=O)O>>N#C/C=C\C(O)(O)F  3 ± 1  35 ± 1
Br.N#C/C=C\[N+](=O)[O-]>>N=C=CC(Br)[N+](=O)[O-]  3 ± 1  39 ± 1
C=CN(C)C.CC/C=C\C#N>>C/C=C\C(C#N)CCN(C)C  -18 ± 1  43 ± 1
C#CCP.COC(=O)S>>COC(O)(S)C=C=CP  4 ± 1  44 ± 1
Br.N#C/C=C/CO>>N#CC(Br)CCO  -17 ± 1  45 ± 2
CP(C)/C=C/C#N.Cl>>CP(C)CC(Cl)C#N  -12 ± 1  48 ± 1
Cc1ccc(/C=C/C#N)cc1.[SiH4]>>Cc1ccc(CC=C=N[SiH3])cc1  -14 ± 1  49 ± 1
CCO.N#C/C=C/Cl>>CCOC(Cl)C=C=N  4 ± 1  55 ± 1
F.N#C/C=C\Oc1ccccc1>>N=C=CC(F)Oc1ccccc1  9 ± 1  55 ± 1
CN(C)/C=C/C#N.NO>>CN(C)C(C=C=N)NO  13 ± 1  58 ± 1
N#C/C=C/C1CCC1.P>>N=C=CC(P)C1CCC1  3 ± 1  59 ± 1
CC(C)(C)/C=C\C#N.F>>CC(C)(C)C(F)C=C=N  11 ± 1  60 ± 1
CP(C)C.CS(=O)/C=C/C#N>>CP(C)CC(C=C=N)S(C)=O  0 ± 1  79 ± 2